Computed barriers for different R in [R]CC(=O)C=C ([1,3] hydrogen shift) (gas phase, electronic energies; closed-shell steps only; lowest routes found; machine-learned potential)

R = methoxycarbonyl: C=CC(=O)CC(=O)OC → C=C/C(O)=C\C(=O)OC

barrier, reaction energy (kcal/mol)
R = formyl, 58.0 ± 0.3, 3.2 ± 0.3
R = methoxycarbonyl, 58.9 ± 0.4, 4.0 ± 0.4
R = cyano, 59.7 ± 0.5, 2.9 ± 0.5
R = 4-pyridyl, 62.3 ± 0.8, 7.1 ± 0.8
R = trifluoromethyl, 63.1 ± 0.6, 8.8 ± 0.6
R = mercapto, 63.7 ± 0.4, 8.0 ± 0.4
R = chloro, 64.1 ± 0.4, 8.4 ± 0.4
R = bromo, 64.3 ± 0.4, 9.5 ± 0.4
R = dihydroxyboryl, 64.6 ± 0.6, 8.8 ± 0.6
R = dimethylamino, 65.2 ± 0.6, 8.5 ± 0.6
R = oxiranyl, 65.4 ± 0.3, 8.5 ± 0.3
R = amino, 66.0 ± 0.4, 8.6 ± 0.4
R = trifluoromethoxy, 66.2 ± 0.7, 9.1 ± 0.7
R = isopropyl, 67.8 ± 0.3, 9.9 ± 0.3
R = H, 67.8 ± 0.2, 9.8 ± 0.2
R = fluoromethyl, 68.2 ± 0.5, 9.9 ± 0.5
R = methyl, 69.2 ± 0.3, 10.0 ± 0.2
R = hydroxy, 69.7 ± 0.3, 12.2 ± 0.2